Easiest reactions found, calculated (gas phase, no zero-point energy; relative to separate molecules; products apart, ions in contact; closed-shell steps only; machine-learned potential)

reaction, barrier, reaction energy (kJ/mol)
B[C@@H](C)[C@@]1(C)CS1 >> BCS/C(C)=C/C  104 ± 2  3 ± 2
B[C@@H](C)[C@@]1(C)CS1 >> B/C(C)=C(/C)CS  178 ± 2  -7 ± 2
CC(=O)[SiH2]C1(C)NP1 >> CC(=O)[SiH2]/C(C)=[NH+]/[PH-]  137 ± 2  21 ± 2
CC(=O)[SiH2]C1(C)NP1 >> C=C(O)[SiH2]C1(C)NP1  286 ± 2  13 ± 2
CC(=O)[SiH2]C1(C)NP1 >> C=C([SiH2]C(C)=O)PN  291 ± 2  -44 ± 2
CC(=O)[SiH2]C1(C)NP1 >> C.CC12NP1C(=O)[SiH2]2  312 ± 2  41 ± 2
C=C/C(CC)=C(\Br)SN >> CCC1=CCC1(Br)SN  205 ± 3  22 ± 3
C=C/C(CC)=C(\Br)SN >> C=C=C(CC)C(=S)Br.N  301 ± 3  76 ± 3
C=C/C(CC)=C(\Br)SN >> C=CC(CC)C(Br)=S=N  344 ± 9  97 ± 3
FOC=C1CC1.N=C1CCN1N >> F.NN1CC/C1=N\C1(C=O)CC1  -16 ± 4  -443 ± 4
FOC=C1CC1.N=C1CCN1N >> NN1CC[C@@]1(N)O[C@H](F)C1=CC1  108 ± 4  -329 ± 4
C=NC1C=C1O.N=C1COCO1 >> C=N[C@@H]1C(=O)[C@@H]1[C@]1(N)COCO1  35 ± 4  -127 ± 4
CO/C=C(\OC)N1O[SiH2]1 >> COC1=NO[SiH2]C1OC  105 ± 3  -133 ± 3
CC1CCNCC(C)(C)C1 >> C=CC(C)CC(C)(C)CN  298 ± 3  60 ± 3
CC1CCNCC(C)(C)C1 >> C.CC1(C)CC=CCNC1  386 ± 9  87 ± 3
CC1CCNCC(C)(C)C1 >> C=NCCC(C)CC(C)C  431 ± 3  60 ± 3
CC1CCNCC(C)(C)C1 >> C=NCC(C)(C)CC(C)C  445 ± 3  60 ± 3
CC1CCNCC(C)(C)C1 >> CC(C)[C@@H]1C[C@@H](C)CCN1  543 ± 3  -11 ± 3
C[C@@H]1CNC[C@]1(Br)CN >> Br.CC1=C(CN)CNC1  168 ± 3  83 ± 3
C[C@@H]1CNC[C@]1(Br)CN >> Br.CC1CNC=C1CN  181 ± 3  72 ± 3
C[C@@H]1CNC[C@]1(Br)CN >> CC1=C(CN)C[NH2+]C1.[Br-]  313 ± 3  6 ± 3
C[C@@H]1CNC[C@]1(Br)CN >> C=NC[C@@H](C)[C@@H](Br)CN  443 ± 3  55 ± 3